Isomers, calculated energies in eV (gas phase, no zero-point energy; best shapes found)

C[C@@H]1C(=S)[C@@]2(N)CN1O2  0.00
C=CC(=S)C1(N)CNO1  0.54 ± 0.03
C=CC(=S)C(=[NH2+])CN[O-]  0.64 ± 0.09

C=CCC1=NC[Si](=N)C1=O  0.00
C=C1CC2=NC[Si]1(N)C2=O  0.00
C=NC(=C=O)CC(=C)[Si-]=[NH2+]  0.31 ± 0.03
C=C1C=C2NC[Si]1(N)C2=O  0.42 ± 0.03
C=NC1=C2O[Si]2(N)C(=C)C1  0.50 ± 0.03
C=C1[C@@H]2C3=NC[Si@@]1(N)[C@@]32O  1.53 ± 0.03